Computed reactions, easiest found (gas phase, electronic energies; products apart; machine-learned potential)

reactant: CC1=C(C#CO)C12C=C(Cl)N=N2
product: CC(=C=C=C=O)c1cc(Cl)[nH]n1
reaction energy: -250 ± 4 kJ/mol
barrier: 100 ± 4 kJ/mol

reactant: CC1=C(C#CO)C12C=C(Cl)N=N2
product: C=C1C(=C=CO)C12C=C(Cl)N=N2
reaction energy: +1 ± 4 kJ/mol
barrier: 228 ± 4 kJ/mol

* * *

reactant: CC1=C(C)C(C)(F)NC1
product: CC1=NCC(C)=C1C.F
reaction energy: +26 ± 3 kJ/mol
barrier: 127 ± 3 kJ/mol

reactant: CC1=C(C)C(C)(F)NC1
product: Cc1c[nH]c(C)c1C.F
reaction energy: -7 ± 3 kJ/mol
barrier: 131 ± 3 kJ/mol

reactant: CC1=C(C)C(C)(F)NC1
product: C=C1NCC(C)=C1C.F
reaction energy: +61 ± 3 kJ/mol
barrier: 138 ± 3 kJ/mol

reactant: CC1=C(C)C(C)(F)NC1
product: C=C(F)/C(C)=C(/C)CN
reaction energy: +109 ± 3 kJ/mol
barrier: 306 ± 3 kJ/mol

* * *

reactant: O=NC1OCNC1=S
product: O=NC1OCN=C1S
reaction energy: +22 ± 2 kJ/mol
barrier: 173 ± 2 kJ/mol

reactant: O=NC1OCNC1=S
product: ON1SC2=NCOC21
reaction energy: +103 ± 2 kJ/mol
barrier: 183 ± 3 kJ/mol

reactant: O=NC1OCNC1=S
product: O/N=C\OCN=C=S
reaction energy: -34 ± 2 kJ/mol
barrier: 213 ± 2 kJ/mol

reactant: O=NC1OCNC1=S
product: O/N=C1/OCNC1=S
reaction energy: -71 ± 2 kJ/mol
barrier: 243 ± 2 kJ/mol

reactant: O=NC1OCNC1=S
product: C=O.N=C1SC1N=O
reaction energy: +187 ± 2 kJ/mol
barrier: 244 ± 2 kJ/mol

reactant: O=NC1OCNC1=S
product: O=NC1=C(S)NCO1
reaction energy: +47 ± 2 kJ/mol
barrier: 248 ± 2 kJ/mol

reactant: O=NC1OCNC1=S
product: C1NC2SON=C2O1
reaction energy: +29 ± 2 kJ/mol
barrier: 270 ± 9 kJ/mol

reactant: O=NC1OCNC1=S
product: C=NC(=S)C(O)N=O
reaction energy: +64 ± 2 kJ/mol
barrier: 327 ± 2 kJ/mol